Easiest reactions found, calculated (electronic energies, gas phase; relative to separate molecules; products apart, ions in contact; closed-shell steps only)

reaction, barrier, reaction energy (kJ/mol)
NCOCNN.O=C=CC(O)Cl>>NNCOC[NH3+].O=C=CC=O.[Cl-],-6 ± 4,-70 ± 4
C=C(C)C1(OC)NCO1>>C=C(C)C(=N)OC.C=O,142 ± 3,-1 ± 3
C=C(C)C1(OC)NCO1>>C=C(C)C(=O)OC.C=N,170 ± 3,-51 ± 3
O=C(O)c1cc(CO)no1>>O=C(O)C(=O)C=C=NCO,235 ± 3,-11 ± 3
O=C(O)c1cc(CO)no1>>O=C(O)C1=CC2(CO2)NO1,262 ± 3,172 ± 3
O=C(O)c1cc(CO)no1>>O=C=O.OCc1ccon1,302 ± 3,-26 ± 3
O=C(O)c1cc(CO)no1>>C=O.O=C(O)c1ccno1,407 ± 3,85 ± 3
CC(S)(/C=C/O)CO>>C[C@@]1(CO)S[C@@H]1CO,247 ± 9,-15 ± 2
CC(S)(/C=C/O)CO>>C[C@@]1(CO)S[C@H]1CO,258 ± 2,-13 ± 2
CC(S)(/C=C/O)CO>>CC(S)(CO)CC=O,265 ± 2,-33 ± 2
CC(S)(/C=C/O)CO>>C[C@@]1(S)CO[C@@H](O)C1,269 ± 2,-57 ± 2
CC(=O)Cc1cc(C(N)=O)no1>>CC(=O)Cc1cc(C(=N)O)no1,218 ± 4,56 ± 4
CC(=O)Cc1cc(C(N)=O)no1>>CC(=O)[C@@H]1[C@H]2ON=C(C(N)=O)[C@H]21,306 ± 9,107 ± 4
CC(=O)Cc1cc(C(N)=O)no1>>C=C1CC(C(N)=O)=NO1.C=C=O,322 ± 4,194 ± 4
CC(=O)Cc1cc(C(N)=O)no1>>CC(=O)Cc1ccno1.N=C=O,359 ± 4,79 ± 4
CB1CCCC(=N)N1C>>C=CCC(=N)N(C)BC,231 ± 3,138 ± 3
CB1CCCC(=N)N1C>>CB1CCC=C(N)N1C,288 ± 3,53 ± 3
CB1CCCC(=N)N1C>>CNC1=NB(C)CCC1,319 ± 3,45 ± 3
CB1CCCC(=N)N1C>>CNB(C)CCCC#N,349 ± 3,32 ± 3
CB1CCCC(=N)N1C>>CNB(C)CCC=C=N,396 ± 3,148 ± 3
CB1CCCC(=N)N1C>>C=N[B-]1(C)CCCC1=[NH2+],398 ± 3,187 ± 3
CB1CCCC(=N)N1C>>CCCB(C)N(C)C#N,447 ± 3,74 ± 3
CC(=O)CC(C)(Br)C(=N)Cl>>CC(=O)CC(C)(Br)C#N.Cl,180 ± 3,26 ± 3
CC(=O)CC(C)(Br)C(=N)Cl>>CC1=C[C@@](C)(Br)[C@@](N)(Cl)O1,181 ± 3,14 ± 3
CC(=O)CC(C)(Br)C(=N)Cl>>C=C1C[C@@](C)(Br)[C@@](N)(Cl)O1,210 ± 3,17 ± 3
CC(=O)CC(C)(Br)C(=N)Cl>>Br.C=C(CC(C)=O)C(=N)Cl,237 ± 3,76 ± 3
CC(=O)CC(C)(Br)C(=N)Cl>>Br.CC(=O)/C=C(/C)C(=N)Cl,239 ± 3,79 ± 3
CC(=O)CC(C)(Br)C(=N)Cl>>C=C(O)CC(C)(Br)C(=N)Cl,295 ± 3,47 ± 3
C=C(CC)SC.C=C(S)C#CS>>C=C(S)C#CSCC(CC)SC,190 ± 4,-92 ± 4